Isomers by computed energy, kcal/mol (gas phase, electronic energies; best shapes found; ±0.6 kcal/mol)

C=CC1(C)C=NCC1 < C[C@@H]1[C@@H]2N=CC[C@]12C < C[C@@]12CCN3C[C@@H]1[C@H]32
0.0, 3.7, 26.0